Calculated relative energies of isomers, kcal/mol (gas phase, no zero-point energy; best shapes found; machine-learned potential, ±0.7 kcal/mol)

C/C(O)=C(/[O-])C=[NH2+] < C/C(O)=C(\[O-])C=[NH2+] < CC1(O)O/C1=C\N
0, 13, 21

C/C(=C/C(F)F)S(C)(=O)=O < CC1(S(C)(=O)=O)CC1(F)F < C=S(=O)(O)/C(C)=C\C(F)F < CC1=CC(F)(F)S1(C)(=O)O
0, 9, 47, 54